Calculated reactions (gas phase, no zero-point energy; relative to separate molecules; products apart, ions in contact; closed-shell steps only; from a machine-learned potential)

CC1C[NH:1][CH2:2][NH:3]C1(C)C → CC(C[N:1]=[CH2:2])C(C)(C)[NH2:3] (rearrangement): broken N1-H4, C2-N3; formed N3-H4; barrier 61.6 ± 0.6 kcal/mol   energy change 13.7 ± 0.6 kcal/mol

CC1C[NH:1][CH2:2][NH:3]C1(C)C → CC(C[NH2:1])C(C)(C)[N:3]=[CH2:2] (rearrangement): broken N1-C2, N3-H4; formed N1-H4; barrier 61.7 ± 0.6 kcal/mol   energy change 16.3 ± 0.6 kcal/mol

CC1(C)[CH:1](C)CNC[NH:2]1 → CC1(C)[C-:1](C)CNC[NH2+:2]1 (hydrogen shift): broken C1-H3; formed N2-H3; barrier 76.1 ± 0.6 kcal/mol   energy change 72.6 ± 0.6 kcal/mol

CC1CNC[NH:1][C:2]1(C)[CH3:3] → CC1CNC[N:1]=[C:2]1C.[CH4:3] (loss of methane): broken N1-H4, C2-C3; formed C3-H4; barrier 103.1 ± 0.6 kcal/mol   energy change 12.1 ± 0.6 kcal/mol

CC1CNC[NH:1][C:2]1(C)[CH3:3] → C[C@H]1CNC[NH:1][CH2:3][C@@H:2]1C (rearrangement): broken N1-C2, C3-H4; formed N1-C3, C2-H4; barrier 119.9 ± 0.7 kcal/mol   energy change 7.4 ± 0.6 kcal/mol

CC1(C)NC[NH:4][CH2:3][CH:2]1[CH3:1] → CC1(C)NC[NH:4][CH:2]1[CH2:3][CH3:1] (rearrangement): broken C1-C2, C3-N4; formed C1-C3, C2-N4; barrier 121.6 ± 0.7 kcal/mol   energy change 2.2 ± 0.6 kcal/mol

CN1[C@H]2[C@@H]1N[NH:1]2.FC(F)N[CH:3]=[CH2:2] → CN1[C@H]2[C@@H]1N[N:1]2[CH2:2][CH2:3]NC(F)F (addition): broken N1-H4; formed N1-C2, H4-C3; barrier 49.9 ± 0.8 kcal/mol   energy change -23.0 ± 0.8 kcal/mol

O=c1oc([O:2][CH3:1])[c:3](F)s1 → O=C1OC(=[O:2])[C:3](F)([CH3:1])S1 ([1,3] shift of a group): broken C1-O2; formed C1-C3; barrier 49.2 ± 2.1 kcal/mol   energy change -38.9 ± 0.6 kcal/mol

C[C@H](Cl)C[NH2+:1][BH2-:2][C@H](C)/N=C/F → C[C@H](Cl)C[NH:1][BH:2][C@H](C)/N=C/F.[H:3][H:4] (loss of hydrogen): broken N1-H3, B2-H4; formed H3-H4; barrier 46.1 ± 0.8 kcal/mol   energy change 2.6 ± 0.8 kcal/mol

C[C@H](Cl)C[NH2+:1][BH2-:2][C@H:3](C)/N=C/F → CC(Cl)C[NH:1][BH2:2].C[CH2:3]/N=C/F (fragmentation): broken N1-H4, B2-C3; formed H4-C3; barrier 54.3 ± 0.8 kcal/mol   energy change -0.3 ± 0.8 kcal/mol

C[C@@H]([BH2-][NH2+:3][CH2:2][C@H:1](C)Cl)/N=C/F → CC([BH2-][NH+:3]=[CH2:2])/N=C/F.C[CH2:1]Cl (fragmentation): broken C1-C2, N3-H4; formed C1-H4; barrier 101.3 ± 0.8 kcal/mol   energy change 26.2 ± 0.8 kcal/mol

CCSCC(=[O:1])[NH:2]O → CCSC/C([OH:1])=[N:2]\O ([1,3] hydrogen shift): broken N2-H3; formed O1-H3; barrier 47.9 ± 0.6 kcal/mol   energy change 6.6 ± 0.6 kcal/mol

C[CH2:1][S:2][CH2:3]C(NO)=[O:4] → C[CH:1]=[S:2].ONC(=[CH2:3])[OH:4] (fragmentation): broken C1-H5, S2-C3; formed O4-H5; barrier 59.9 ± 0.6 kcal/mol   energy change 43.9 ± 0.6 kcal/mol

CCS[CH2:1]C(NO)=[O:2] → CCS/[CH:1]=C(\NO)[OH:2] ([1,3] hydrogen shift): broken C1-H3; formed O2-H3; barrier 65.4 ± 0.6 kcal/mol   energy change 20.1 ± 0.6 kcal/mol

CCS[CH2:1][C:2](=O)[NH:3][OH:4] → CC[S+]=[CH2:1].O=[C:2]=[NH:3].[OH-:4] (fragmentation): broken C1-C2, N3-O4; barrier 72.7 ± 2.1 kcal/mol   energy change 63.5 ± 2.1 kcal/mol

ON[C:2](CSC[CH3:1])=[O:3] → ON[C:2]1([OH:3])CSC[CH2:1]1 (rearrangement): broken C1-H4; formed C1-C2, O3-H4; barrier 79.6 ± 0.6 kcal/mol   energy change 2.8 ± 0.6 kcal/mol

CCS[CH2:1][C:2](=O)[NH:3]O → CCS[CH3:1].O=[C:2]=[N:3]O (fragmentation): broken C1-C2, N3-H4; formed C1-H4; barrier 83.8 ± 0.6 kcal/mol   energy change 30.7 ± 0.6 kcal/mol

CC(=O)/C=C(\C[SH:2])[O-:1] → CC(=O)/C=C(\C[S-:2])[OH:1] ([1,4] hydrogen shift): broken S2-H3; formed O1-H3; barrier 5.6 ± 0.6 kcal/mol   energy change 0.9 ± 0.6 kcal/mol

CC(=O)/[CH:1]=C(/[O-])[CH2:2][SH:3] → CC(=O)[CH:1]1C(=O)[CH2:2]1.[SH-:3] (fragmentation): broken C2-S3; formed C1-C2; barrier 55.5 ± 0.6 kcal/mol   energy change 39.6 ± 0.6 kcal/mol

CC(=O)/[CH:1]=C(\CS)[O-:2] → CC([O-])=[C:1]=C(CS)[OH:2] ([1,3] hydrogen shift): broken C1-H3; formed O2-H3; barrier 70.5 ± 0.6 kcal/mol   energy change 43.6 ± 0.6 kcal/mol